Easiest reactions found, calculated (electronic energies, gas phase; products apart, ions in contact; closed-shell steps only; ±0.6 kcal/mol)

reaction, barrier, reaction energy (kcal/mol)
CC/C=C/CN(C)CCC -> CC/C=[C-]/C[NH+](C)CCC | 67.0 | 64.7
CC(C)C([O-])C(=O)CBr -> CC(C)C1OCC1=O.[Br-] | 8.1 | -20.5
CC(C)C([O-])C(=O)CBr -> CC(C)C(O)/C([O-])=C/Br | 13.2 | -11.0
CC(C)C([O-])C(=O)CBr -> CC(C)C(O)/C([O-])=C\Br | 15.3 | -11.5
CC(C)C([O-])C(=O)CBr -> C=C=O.CC(C)C=O.[Br-] | 22.5 | -22.4
CC(C)C([O-])C(=O)CBr -> C[C-](C)C(O)C(=O)CBr | 43.0 | 31.5
CC(C)C([O-])C(=O)CBr -> CC(C)/C(O)=C(\[O-])CBr | 46.4 | 0.6
N/C=C1/COCC1=O -> N=CC1=C(O)COC1 | 11.4 | 7.6
C#CC(=C=CC)SC -> C#CC#CCC.C=S | 44.3 | 23.6
C#CC(=C=CC)SC -> C=C=C=C=CC.C=S | 48.2 | 30.0
C#CC(=C=CC)SC -> C=CC1=C(SC)C1=C | 49.4 | 0.2
C#CC(=C=CC)SC -> C=C=C(C#CC)SC | 59.4 | -2.9
C#CC(=C=CC)SC -> C#C/C(=C\C=C)SC | 68.4 | -15.8